Calculated reactions, lowest barriers found (electronic energies, gas phase; reactants and products apart; ±2 kJ/mol)

N=C(CCS)C(N)S

| product | barrier (kJ/mol) | reaction energy (kJ/mol) |
|---|---|---|
| N[C@@H](S)[C@@]1(N)CCS1 | 135 | 1 |
| C=C(N)C(N)S.C=S | 136 | 130 |
| N=C(CCS)C([NH3+])[S-] | 144 | 56 |
| N=CC(=N)CCS.S | 195 | 67 |
| N/C(=C/CS)C(N)S | 292 | 18 |
| N[C@@H](S)[C@H]1CCSN1 | 323 | -2 |

---

COC(=N)Cl.NC#CN=S

| product | barrier (kJ/mol) | reaction energy (kJ/mol) |
|---|---|---|
| CO[C@@]1(Cl)N[C@@]1(N)C#[N+][S-] | 35 | -102 |
| CO/C(Cl)=[NH+]/C(N)=C=N[S-] | 51 | -40 |
| COC1(Cl)NC(N)=C=NS1 | 58 | -83 |
| COC1(Cl)NSN=C=C1N | 96 | -92 |

---

C=C(O)[C-]1C2O[S+]12.OCNP1CC1

| product | barrier (kJ/mol) | reaction energy (kJ/mol) |
|---|---|---|
| C/C(O)=C(/C=O)SO.C=NP1CC1 | 183 | -138 |